Isomers by computed energy, kJ/mol (gas phase, no zero-point energy; best shapes found; ±3 kJ/mol)

isomer,energy
FC(F)(F)OC1C=COC=C1,0
C=C/C(=C\C=O)OC(F)(F)F,36
C#CC(CC=O)OC(F)(F)F,117